Calculated barriers (gas phase, no zero-point energy; closed-shell steps only)

From COC(=O)COCOCc1ccc(F)cc1
* C=C(O)OC.O=COCc1ccc(F)cc1, barrier 70.2 ± 1.1 kcal/mol


From COCOCO
* C=O.COCO, barrier 52.1 ± 0.3 kcal/mol
* COC.O=CO, barrier 74.2 ± 0.3 kcal/mol
* COCOC=O.[H][H], barrier 87.1 ± 0.3 kcal/mol
* C.O=COCO, barrier 89.8 ± 2.0 kcal/mol
* C.C=O.O=CO, barrier 90.7 ± 0.3 kcal/mol
* C1COCO1.O, barrier 92.5 ± 0.3 kcal/mol


From CP(C)COCOCOC(F)(F)F
* COC(F)(F)F.CP(C)COC=O, barrier 85.9 ± 0.9 kcal/mol


From COCOCC1CC1
* C=C(C)COCOC, barrier 70.8 ± 2.0 kcal/mol
* C/C=C/COCOC, barrier 71.2 ± 2.0 kcal/mol
* C=O.COCC1CC1, barrier 74.8 ± 0.3 kcal/mol
* CC/C=C/OCOC, barrier 77.5 ± 2.0 kcal/mol
* C=CCCOCOC, barrier 81.3 ± 0.3 kcal/mol
* CC1CC1.COC=O, barrier 90.4 ± 2.0 kcal/mol
* C.O=COCC1CC1, barrier 90.4 ± 2.0 kcal/mol
* COC[C@H]1C[C@H]1CO, barrier 100.9 ± 0.3 kcal/mol


From COC(=O)COCOCCN
* C=C(O)OC.NCCOC=O, barrier 72.8 ± 0.8 kcal/mol
* CO.NCCOCOC=C=O, barrier 80.0 ± 0.8 kcal/mol
* CCN.COC(=O)COC=O, barrier 94.5 ± 2.1 kcal/mol
* C=N.[CH2-][OH+]COCC(=O)OC, barrier 102.2 ± 0.8 kcal/mol
* C=N.COCOCC(=O)OC, barrier 116.2 ± 0.8 kcal/mol


From SCOCOCC1CO1
* C=S.OCOCC1CO1, barrier 43.5 ± 0.6 kcal/mol
* O=CCCOCOCS, barrier 61.8 ± 2.1 kcal/mol
* C=S.OC1COCOC1, barrier 62.3 ± 0.6 kcal/mol
* CC(=O)COCOCS, barrier 63.2 ± 2.1 kcal/mol
* C=S.OCC1COCO1, barrier 63.5 ± 0.7 kcal/mol
* C=O.SCOCC1CO1, barrier 68.8 ± 0.6 kcal/mol
* OC/C=C/OCOCS, barrier 68.9 ± 0.6 kcal/mol


From COCCOCOCCC(C)=O
* C=C(O)CCOCOCCOC, barrier 69.3 ± 0.5 kcal/mol
* C=C=O.CCOCOCCOC, barrier 91.3 ± 0.5 kcal/mol
* CCC(C)=O.COCCOC=O, barrier 100.1 ± 2.1 kcal/mol


From CN(C)COCOCc1ccncc1
* COCN(C)C.O=Cc1ccncc1, barrier 76.8 ± 1.0 kcal/mol
* CN(C)COCOCC1=C=CN=CC1, barrier 116.9 ± 1.0 kcal/mol


From CCOCOCS
* C=S.CCOCO, barrier 40.4 ± 0.5 kcal/mol


From COCOCN
* C=N.C=O.CO, barrier 48.1 ± 0.4 kcal/mol
* C=N.COCO, barrier 56.0 ± 0.4 kcal/mol
* C=O.COCN, barrier 57.7 ± 0.4 kcal/mol
* CN.COC=O, barrier 64.5 ± 0.5 kcal/mol
* COC.NC=O, barrier 77.4 ± 0.4 kcal/mol
* C.NCOC=O, barrier 94.2 ± 2.0 kcal/mol


From C=C(C)COCOCNC(C)=O
* C=C(C)COCOC/N=C(\C)O, barrier 49.4 ± 0.8 kcal/mol
* C=C(C)C.CC(=O)NCOC=O, barrier 51.5 ± 0.8 kcal/mol
* C=C(C)COCOCNC(=C)O, barrier 72.1 ± 0.8 kcal/mol
* C=C(C)COC=O.CNC(C)=O, barrier 74.1 ± 0.9 kcal/mol
* C.C=C(C)COCOCN=C=O, barrier 95.6 ± 0.8 kcal/mol


From CCCOCOCCC(C)=O
* C=CC(C)=O.CCCOCO, barrier 63.1 ± 0.4 kcal/mol
* C=C(O)CCOCOCCC, barrier 76.3 ± 0.5 kcal/mol
* CC(=O)CC=O.CCCOC, barrier 76.5 ± 0.4 kcal/mol
* CCC(C)=O.CCCOC=O, barrier 88.5 ± 2.0 kcal/mol